Calculated reactions (gas phase, no zero-point energy; relative to separate molecules; closed-shell steps only; machine-learned potential)

{"reactant": "O=C=C/C(Cl)=C1/CC1F", "reactions_kcal_mol": [{"product": "O=C1C=C(Cl)[C@]12C[C@H]2F", "barrier": 24.0, "error": 0.6, "type": "ring closure (ring of 4)"}, {"product": "C=C1C(Cl)=CC(=O)C1F", "barrier": 34.6, "error": 0.7, "type": "[1,5] shift of a group"}, {"product": "O=C(F)/C=C(/Cl)C1=CC1", "barrier": 42.2, "error": 0.6, "type": "[1,5] shift of a group"}, {"product": "O=C/C=C(/Cl)C1=C(F)C1", "barrier": 53.3, "error": 0.6, "type": "[1,5] hydrogen shift"}, {"product": "F.O=C=C=C(Cl)C1=CC1", "barrier": 58.8, "error": 0.7, "type": "loss of hydrogen fluoride"}]}

{"reactant": "CC1=C=C2OCC1OC2=O", "reactions_kcal_mol": [{"product": "C=COC(=O)C(=O)C#CC", "barrier": 25.3, "error": 0.4}, {"product": "CC#CC(=C=O)OCC=O", "barrier": 28.3, "error": 0.4}, {"product": "CC1=CCOC#C1.O=C=O", "barrier": 36.2, "error": 0.6, "type": "retro-[4+2] cycloaddition"}, {"product": "C[C@H]1C#CC(=O)O[C@@H]1C=O", "barrier": 52.7, "error": 0.4}]}

{"reactant": "CC/C(C)=C(\\NC)C(C)O", "reactions_kcal_mol": [{"product": "CC[C@H](C)/C(=[NH+]/C)[C@@H](C)[O-]", "barrier": 46.5, "error": 0.7, "type": "[1,4] hydrogen shift"}, {"product": "CC[C@H](C)/C(=N/C)[C@H](C)O", "barrier": 65.9, "error": 0.7, "type": "[1,3] hydrogen shift"}, {"product": "C=C/C(NC)=C(\\C)CC.O", "barrier": 72.2, "error": 0.7, "type": "loss of water"}]}

{"reactant": "CCOc1onnc1Br.N#C/C=C\\OO", "reactions_kcal_mol": [{"product": "CCO[C@]12ON(N=C1Br)[C@@H](C#N)[C@H]2OO", "barrier": 35.2, "error": 1.1, "type": "[4+2] cycloaddition"}]}

{"reactant": "CC=C=C1C/C1=C\\C", "reactions_kcal_mol": [{"product": "C=CC(C)=C=C=CC", "barrier": 51.1, "error": 2.0}, {"product": "CC#CC1=C(CC)C1", "barrier": 54.0, "error": 0.3, "type": "[1,5] hydrogen shift"}, {"product": "C=CC1=C(/C=C\\C)C1", "barrier": 63.5, "error": 0.3, "type": "[1,5] hydrogen shift"}, {"product": "C=CC#CC(=C)CC", "barrier": 65.4, "error": 0.5}]}

{"reactant": "C/C=C1\\N=CC1OC#CF", "reactions_kcal_mol": [{"product": "C/C=C1/C=CN1C(F)=C=O", "barrier": 26.0, "error": 0.8, "type": "[3,3] sigmatropic shift"}, {"product": "CC=C=N/C=C/OC#CF", "barrier": 35.6, "error": 0.7, "type": "ring opening"}, {"product": "C=CC1=NCC1OC#CF", "barrier": 75.8, "error": 0.7, "type": "[1,5] hydrogen shift"}]}

{"reactant": "C/C=C\\CNS.C=C1CN=C1P", "reactions_kcal_mol": [{"product": "C=C1CN[C@]1(P)[C@@H](C)/C=C/NS", "barrier": 32.3, "error": 0.9, "type": "addition"}, {"product": "C=C1C=N[C@]1(P)[C@@H](CC)CNS", "barrier": 38.0, "error": 0.8, "type": "addition"}, {"product": "C[C@H]1CC2=C(P)N(C2)[C@H]1CNS", "barrier": 44.6, "error": 0.9, "type": "[4+2] cycloaddition"}]}

{"reactant": "CCSC1=NCC(C)OC1=S", "reactions_kcal_mol": [{"product": "C=C.CC1CNC(=S)C(=S)O1", "barrier": 48.8, "error": 0.8, "type": "loss of ethylene"}, {"product": "C=CC/N=C(/SCC)C(=O)S", "barrier": 51.8, "error": 0.8}, {"product": "CCSC1=C(S)OC(C)C=N1", "barrier": 64.5, "error": 0.8, "type": "[1,5] hydrogen shift"}, {"product": "CCSC1=C([S-])[O+]=C(C)CN1", "barrier": 70.0, "error": 0.8, "type": "hydrogen shift"}, {"product": "C=NC(=C=S)SCC.CC=O", "barrier": 73.5, "error": 0.8, "type": "retro-[4+2] cycloaddition"}, {"product": "C=COC(=S)C(N=C)SCC", "barrier": 87.5, "error": 0.8}]}

{"reactant": "CC(C)(C#N)CON", "reactions_kcal_mol": [{"product": "CC1(C)CONC1=N", "barrier": 67.6, "error": 0.6}, {"product": "CCC(C)(C#N)ON", "barrier": 106.6, "error": 0.6}]}

{"reactant": "C=C(C)[C@](C)(CS)[C@H](C)O", "reactions_kcal_mol": [{"product": "C=S.CC(C)=C(C)C(C)O", "barrier": 39.2, "error": 0.7}, {"product": "CC(C)=C(C)CS.CC=O", "barrier": 45.0, "error": 0.7, "type": "loss of acetaldehyde"}, {"product": "C[C@H](O)[C@@]1(C)CSC1(C)C", "barrier": 50.6, "error": 2.1}, {"product": "C=CO.CC(C)=C(C)CS", "barrier": 65.8, "error": 0.8}, {"product": "C[C@H](O)[C@@]1(C)CSC[C@H]1C", "barrier": 68.6, "error": 0.7}, {"product": "C[C@@H]1CO[C@@H](C)[C@@]1(C)CS", "barrier": 78.5, "error": 0.7}, {"product": "C=C(C)[C@@H](C)[C@H](C)O.C=S", "barrier": 81.4, "error": 0.7}]}

{"reactant": "FC(F)[C@]12CO[C@H](CO1)C2", "reactions_kcal_mol": [{"product": "OCC1(C(F)F)CC=CO1", "barrier": 74.0, "error": 0.7}, {"product": "OCC1CC(C(F)F)=CO1", "barrier": 77.0, "error": 0.8}, {"product": "OCC1(C(F)F)C=CCO1", "barrier": 82.3, "error": 0.7}, {"product": "OCC1CC(=C(F)F)CO1", "barrier": 84.0, "error": 0.7}, {"product": "OCC1C=C(C(F)F)CO1", "barrier": 85.0, "error": 0.7}]}

{"reactant": "O=NC#C/N=C1\\C=CNC1", "reactions_kcal_mol": [{"product": "O=NC=C=NC1=C=CNC1", "barrier": 61.1, "error": 0.7, "type": "[1,5] hydrogen shift"}]}